Calculated relative energies of isomers, eV (gas phase, no zero-point energy; best shapes found; machine-learned potential, ±0.03 eV)

isomer,energy
C/C=N/C1=CC(C)(F)NC1,0.00
C=C/N=C(\C=C(/C)F)CN,0.85
CC(F)=C=C1CNC(C)N1,1.05
CC#C/C(CN)=N\C(C)F,1.16
C/C=N/C1(/C=C(\C)F)CN1,1.27
C/C=N/C(=C=C(C)F)CN,1.54
CC(C)/N=C(\C#CF)CN,2.34

isomer,energy
N[C@H](NO)[C@@H]([SiH3])C=O,0.00
NC(NO)/C([SiH3])=C/O,0.32
ON[C@H]1N[C@H](O)[C@@H]1[SiH3],0.61